Loss of fluoromethane, calculated reaction energy (gas phase, electronic energies; products apart; closed-shell steps only; machine-learned potential, ±2 kJ/mol)

reaction energy in kJ/mol
CN(C)C(N)F → C/N=C/N.CF: 68
CCSC1=NC(CF)CN1 → CCSC1=NCC=N1.CF: 89
COCOCF → CF.COC=O: -15
C=C(C)COCOCF → C=C(C)COC=O.CF: -24
CCSCC(S)(CC)CF → CCSCC(=S)CC.CF: 95
O=CCOCOCF → CF.O=CCOC=O: -13